Calculated barriers (gas phase, electronic energies; relative to separate molecules; ±3 kJ/mol)

Reactions of COP.C[C@@]1(Cl)[C@@H]2SN21
* CO[PH2]1SN2C1C2(C)Cl, Ea = 131 kJ/mol